Calculated reactions, lowest barriers found (gas phase, no zero-point energy; reactants and products apart; closed-shell steps only; machine-learned potential)

reactant: C=C=CC=C.CBC
product: C=C=CC(C)B(C)C
barrier: 4.4 ± 0.6 kcal/mol
reaction energy: -30.5 ± 0.6 kcal/mol

reactant: C=C=CC=C.CBC
product: C=CC(C=C)B(C)C
barrier: 6.1 ± 0.6 kcal/mol
reaction energy: -39.9 ± 0.6 kcal/mol

reactant: C=C=CC=C.CBC
product: C=CC(BC)C(=C)C
barrier: 22.6 ± 0.6 kcal/mol
reaction energy: -32.0 ± 0.6 kcal/mol

reactant: C=C=CC=C.CBC
product: C=C(/C=C\C)B(C)C
barrier: 23.2 ± 0.6 kcal/mol
reaction energy: -45.8 ± 0.6 kcal/mol

reactant: C=C=CC=C.CBC
product: C=C(BC)/C=C\CC
barrier: 36.5 ± 0.6 kcal/mol
reaction energy: -34.5 ± 0.6 kcal/mol

reactant: C=C=CC=C.CBC
product: C=C(/C=C/C)B(C)C
barrier: 42.7 ± 0.6 kcal/mol
reaction energy: -47.2 ± 0.6 kcal/mol


reactant: Br.C=C=CCl
product: Cl/C=C/CBr
barrier: 25.1 ± 2.0 kcal/mol
reaction energy: -33.8 ± 0.4 kcal/mol

reactant: Br.C=C=CCl
product: C/C(Br)=C\Cl
barrier: 37.7 ± 0.4 kcal/mol
reaction energy: -35.2 ± 0.4 kcal/mol

reactant: Br.C=C=CCl
product: C/C(Br)=C/Cl
barrier: 39.1 ± 0.4 kcal/mol
reaction energy: -34.9 ± 0.4 kcal/mol

reactant: Br.C=C=CCl
product: C=C(Br)CCl
barrier: 40.0 ± 0.4 kcal/mol
reaction energy: -33.5 ± 0.4 kcal/mol

reactant: Br.C=C=CCl
product: C=C=CBr.Cl
barrier: 55.4 ± 0.4 kcal/mol
reaction energy: -2.4 ± 0.4 kcal/mol


reactant: C[BH2-]O/C(COC)=[S+]\C
product: CBOC(COC)SC
barrier: 18.2 ± 0.6 kcal/mol
reaction energy: -32.2 ± 0.6 kcal/mol

reactant: C[BH2-]O/C(COC)=[S+]\C
product: BOC(C)(COC)SC
barrier: 35.2 ± 0.7 kcal/mol
reaction energy: -20.3 ± 0.6 kcal/mol


reactant: C=C=CS(C)(=O)=O.N
product: C=C=CS(C)(N)(=O)O
barrier: 57.7 ± 0.8 kcal/mol
reaction energy: 53.1 ± 0.8 kcal/mol


reactant: CSC1=C(F)C(=O)P1
product: CSC(=P)C(F)=C=O
barrier: 22.5 ± 0.6 kcal/mol
reaction energy: 19.7 ± 0.6 kcal/mol

reactant: CSC1=C(F)C(=O)P1
product: CS[C@@H]1P2C(=O)[C@@]12F
barrier: 65.8 ± 2.1 kcal/mol
reaction energy: 15.2 ± 0.6 kcal/mol

reactant: CSC1=C(F)C(=O)P1
product: C[PH]12C(=O)C1(F)C2=S
barrier: 69.3 ± 2.1 kcal/mol
reaction energy: 5.9 ± 0.6 kcal/mol

reactant: CSC1=C(F)C(=O)P1
product: CSC1=C(F)C(O)=P1
barrier: 73.6 ± 0.6 kcal/mol
reaction energy: 29.7 ± 0.6 kcal/mol


reactant: CCB(N)OC.[C-]#[N+]C=S
product: CCB(N[C]/N=C\S)OC
barrier: 41.3 ± 0.8 kcal/mol
reaction energy: 0.2 ± 0.7 kcal/mol

reactant: CCB(N)OC.[C-]#[N+]C=S
product: COC=S.[C-]#[N+]B(N)CC
barrier: 43.3 ± 0.8 kcal/mol
reaction energy: -9.9 ± 0.7 kcal/mol

reactant: CCB(N)OC.[C-]#[N+]C=S
product: CCB(N/C=N\C=S)OC
barrier: 56.9 ± 0.7 kcal/mol
reaction energy: -30.3 ± 0.7 kcal/mol

reactant: CCB(N)OC.[C-]#[N+]C=S
product: [CH]/N=C\SNB(CC)OC
barrier: 58.0 ± 0.7 kcal/mol
reaction energy: 17.9 ± 0.7 kcal/mol

reactant: CCB(N)OC.[C-]#[N+]C=S
product: C=S.CCB(NC#N)OC
barrier: 66.9 ± 2.1 kcal/mol
reaction energy: -13.4 ± 0.7 kcal/mol